Calculated reaction path (gas phase, electronic energies; machine-learned potential, ±0.8 kcal/mol)

CB(C)Cc1ccc(F)cc1 → CB(C)[C@]12C=CC(F)=C[C@H]1C2

23
reactant, positions in Å
C 2.49 -0.82 -0.65
B 0.98 -1.25 -0.73
C 0.32 -1.59 -2.11
C 0.13 -1.36 0.60
C -0.49 0.01 0.75
C 0.16 1.02 1.47
C -0.38 2.30 1.57
C -1.57 2.56 0.92
F -2.10 3.79 1.01
C -2.24 1.60 0.19
C -1.69 0.33 0.10
H 2.72 -0.18 0.20
H 2.88 -0.37 -1.56
H 3.05 -1.75 -0.48
H 0.67 -2.60 -2.37
H 0.65 -0.94 -2.92
H -0.77 -1.63 -2.10
H 0.74 -1.58 1.48
H -0.66 -2.11 0.53
H 1.08 0.80 1.98
H 0.10 3.07 2.14
H -3.17 1.84 -0.30
H -2.20 -0.44 -0.46

23
transition state, 54.2 kcal/mol above the reactant
C 2.45 -0.91 -0.51
B 0.86 -0.87 -0.64
C 0.19 -1.76 -1.79
C 0.11 -0.84 0.86
C 0.08 0.45 -0.24
C 0.36 1.03 1.03
C -0.58 1.86 1.72
C -1.78 2.07 1.15
F -2.69 2.85 1.75
C -2.14 1.52 -0.11
C -1.26 0.73 -0.76
H 2.86 -0.26 0.27
H 2.92 -0.61 -1.44
H 2.81 -1.92 -0.29
H 0.61 -2.77 -1.79
H 0.39 -1.34 -2.78
H -0.89 -1.87 -1.70
H 0.85 -0.97 1.64
H -0.90 -1.11 1.12
H 1.38 1.03 1.38
H -0.32 2.32 2.67
H -3.11 1.77 -0.53
H -1.51 0.31 -1.73

23
product, 32.7 kcal/mol relative to the reactant
C 2.33 -1.20 -0.30
B 0.92 -0.79 -0.86
C 0.62 -1.02 -2.39
C -0.13 -0.60 1.53
C -0.17 -0.19 0.06
C 0.32 0.77 1.23
C -0.52 1.93 1.53
C -1.75 2.03 1.02
F -2.54 3.07 1.34
C -2.27 1.14 0.00
C -1.49 0.16 -0.49
H 2.59 -0.82 0.69
H 3.13 -0.93 -0.99
H 2.35 -2.29 -0.24
H 1.41 -1.56 -2.91
H 0.52 -0.04 -2.87
H -0.33 -1.53 -2.56
H 0.61 -1.33 1.81
H -1.10 -0.71 2.01
H 1.39 0.94 1.26
H -0.13 2.72 2.16
H -3.24 1.37 -0.42
H -1.84 -0.39 -1.35

Changing bonds at start, saddle and product (Å; atoms numbered as listed): B2-C4 1.58, 1.67, 2.63; B2-C5 2.43, 1.58, 1.55; C4-C6 2.53, 1.90, 1.48